Calculated reaction path (gas phase, electronic energies; ±2 kJ/mol)

CO[C@]1(C)NC[C@@H](C)CO1 → CC1=NCC(C)CO1.CO (loss of methanol)

Reactant (Å):
C -1.7 2.1 0.2
O -0.6 1.5 -0.5
C 0.5 1.0 0.3
C 1.2 2.2 0.9
N 1.3 0.3 -0.5
C 0.6 -0.8 -1.3
C -0.4 -1.5 -0.3
C -0.5 -3.0 -0.6
C -0.0 -1.2 1.1
O -0.0 0.2 1.4
H -2.0 1.6 1.1
H -1.3 3.1 0.6
H -2.5 2.3 -0.5
H 0.6 2.7 1.7
H 1.5 2.9 0.2
H 2.1 1.8 1.4
H 1.8 0.9 -1.2
H 0.1 -0.5 -2.2
H 1.4 -1.6 -1.5
H -1.4 -1.1 -0.5
H -1.2 -3.5 0.1
H 0.5 -3.5 -0.3
H -0.7 -3.2 -1.6
H -0.7 -1.6 1.8
H 1.0 -1.6 1.3

Transition state (Å), 173 kJ/mol above it:
C -1.7 2.7 -0.4
O -0.8 1.6 -0.5
C 0.9 0.7 0.7
C 1.2 2.0 1.3
N 1.2 0.4 -0.5
C 0.9 -1.0 -1.0
C -0.3 -1.6 -0.3
C -0.6 -3.0 -0.7
C 0.1 -1.5 1.2
O 0.6 -0.3 1.6
H -2.4 2.6 0.5
H -1.2 3.6 -0.3
H -2.3 2.8 -1.3
H 0.4 2.3 2.0
H 1.3 2.7 0.5
H 2.2 1.9 1.8
H 0.6 1.1 -1.0
H 0.7 -0.9 -2.1
H 1.8 -1.6 -0.9
H -1.1 -0.9 -0.4
H -1.5 -3.4 -0.1
H 0.2 -3.6 -0.6
H -0.9 -3.0 -1.8
H -0.8 -1.7 1.8
H 0.9 -2.3 1.4

Product (Å), at -9 kJ/mol:
C -0.3 3.4 -1.9
O 0.1 2.1 -2.4
C 0.5 0.5 1.0
C 0.8 1.9 1.6
N 0.4 0.3 -0.2
C 0.1 -1.0 -0.7
C -0.6 -1.9 0.3
C -0.8 -3.3 -0.1
C 0.1 -1.8 1.6
O 0.3 -0.4 2.0
H -1.0 3.3 -1.1
H 0.6 3.9 -1.5
H -0.7 4.0 -2.7
H -0.0 2.2 2.2
H 0.9 2.6 0.8
H 1.7 1.8 2.2
H 0.3 1.5 -1.6
H -0.5 -0.9 -1.6
H 1.0 -1.6 -1.0
H -1.6 -1.4 0.5
H -1.3 -3.9 0.6
H 0.2 -3.8 -0.2
H -1.3 -3.4 -1.0
H -0.4 -2.3 2.5
H 1.1 -2.2 1.5

Bond lengths, start to saddle to product (Å; atoms in order): O2–C3 1.43, 2.30, 3.80; N5–H17 1.01, 1.07, 1.90; O2–H17 2.60, 1.63, 0.97


C[C@](N)(F)[C@@H]1SC1=S → C/C(N)=C1\SC1=S.F (loss of hydrogen fluoride)

Reactant (Å):
C -0.3 -1.4 -0.9
C -0.1 0.0 -0.5
N -1.3 0.6 0.0
F 0.3 0.7 -1.6
C 1.0 0.2 0.5
S 0.9 -0.6 2.2
C 1.0 1.1 1.6
S 0.9 2.6 2.1
H -0.7 -2.0 -0.1
H 0.6 -1.8 -1.3
H -1.1 -1.5 -1.7
H -1.2 1.5 0.2
H -2.1 0.4 -0.6
H 2.0 0.0 0.0

Transition state (Å), 184 kJ/mol above it:
C -0.6 -1.4 -0.7
C -0.3 -0.1 -0.2
N -1.0 0.9 -0.4
F 1.5 0.1 -1.7
C 0.9 0.1 0.6
S 1.2 -0.7 2.2
C 0.9 0.9 1.8
S 0.5 2.4 2.3
H -1.0 -2.0 0.1
H 0.3 -1.9 -1.1
H -1.4 -1.4 -1.5
H -0.8 1.8 -0.0
H -1.8 0.9 -1.1
H 1.7 0.1 -0.3

Product (Å), at 64 kJ/mol:
C -0.7 -1.4 -0.7
C -0.5 -0.1 -0.1
N -1.0 1.0 -0.8
F 2.3 -0.0 -1.2
C 0.2 0.1 1.1
S 0.9 -0.7 2.5
C 0.5 1.0 2.0
S 0.7 2.5 2.5
H -0.3 -2.2 -0.1
H -0.2 -1.5 -1.7
H -1.8 -1.6 -0.8
H -0.8 1.9 -0.5
H -1.1 0.9 -1.8
H 1.8 0.0 -0.5

Changing bonds at start, saddle and product (Å; atoms numbered as listed): C2–F4 1.42, 2.34, 3.05; C5–H14 1.08, 1.20, 2.24; F4–H14 2.45, 1.38, 0.93


O=C1[C@@H]2C[C@@H]2P1F → O=C=CC/C=P\F

Reactant (Å):
O 0.1 2.1 1.6
C -0.1 1.3 0.7
C -0.5 -0.2 0.8
C 0.6 -1.0 0.1
C -0.5 -0.4 -0.7
P -0.3 1.3 -1.1
F 1.1 1.5 -1.8
H -1.1 -0.6 1.6
H 0.6 -2.0 0.3
H 1.6 -0.6 -0.0
H -1.2 -1.1 -1.2

Transition state (Å), 126 kJ/mol above it:
O -1.0 1.9 1.4
C -0.4 1.1 0.8
C 0.1 -0.2 1.0
C 0.5 -1.0 -0.2
C -0.6 -0.3 -1.0
P -0.2 1.4 -1.3
F 1.4 1.4 -1.5
H 0.1 -0.6 2.0
H 0.3 -2.0 -0.0
H 1.5 -0.8 -0.5
H -1.6 -0.7 -1.1

Product (Å), at 4 kJ/mol:
O -1.2 1.8 1.8
C -0.6 0.8 1.6
C 0.0 -0.3 1.3
C 0.4 -0.7 -0.1
C -0.5 -0.0 -1.1
P -0.1 1.1 -2.3
F 1.5 1.2 -2.1
H 0.4 -0.9 2.2
H 0.2 -1.8 -0.2
H 1.4 -0.5 -0.3
H -1.5 -0.3 -1.1

Changing bonds at start, saddle and product (Å; atoms numbered as listed): C2–P6 1.90, 2.16, 3.91; C3–C5 1.56, 2.14, 2.50